Easiest reactions found, calculated (gas phase, no zero-point energy; products apart; from a machine-learned potential, ±0.04 eV)

# NC(=O)CC(=O)/C=C(\O)C(F)F

| product | barrier (eV) | reaction energy (eV) |
|---|---|---|
| NC(=O)C/C(O)=C/C(=O)C(F)F | 0.30 | 0.02 |
| N=C(O)CC(=O)/C=C(\O)C(F)F | 2.47 | 0.63 |
| N=C1CC(O)(/C=C(\O)C(F)F)O1 | 2.84 | 1.59 |
| CC(N)=O.O=C=CC(=O)C(F)F | 2.85 | 1.10 |
| N.O=C=CC(=O)/C=C(\O)C(F)F | 3.07 | 1.38 |
| CC(=O)/C=C(\O)C(F)F.N=C=O | 4.19 | 0.66 |